Calculated reactions, lowest barriers found (gas phase, no zero-point energy; reactants and products apart; closed-shell steps only; from a machine-learned potential)

product, barrier, reaction energy (kJ/mol)

Start: OC=C=C(F)OCO
C=O.O=C(F)/C=C\O	83 ± 2	-140 ± 2  (loss of formaldehyde)
C=O.O=C(F)/C=C/O	84 ± 2	-115 ± 2  (loss of formaldehyde)
F.O=CC#COCO	147 ± 2	+58 ± 2  (loss of hydrogen fluoride)
O=C/C=C(\F)OCO	176 ± 2	-101 ± 2  ([1,3] hydrogen shift)
O=C/C=C(/F)OCO	177 ± 2	-123 ± 2  ([1,3] hydrogen shift)
C=O.OC=C=C(O)F	217 ± 2	+68 ± 2  (loss of formaldehyde)
OCOC#CC(O)F	236 ± 2	+28 ± 2  ([1,3] shift of a group)
O=CO.OCC#CF	239 ± 2	+59 ± 2  (loss of formic acid)


Start: COCN(C)C.[N-]=[N+]=N
CN=[N+]=[N-].CNCOC	276 ± 3	+6 ± 3


Start: COCc1ccc(C(F)(F)F)cc1.c1ccoc1
COC[C@]12C=CC(C(F)(F)F)=C[C@H]1[C@H]1C=C[C@@H]2O1	161 ± 5	+72 ± 5  ([4+2] cycloaddition)
COCC1=CC(c2ccco2)C(C(F)(F)F)=CC1	238 ± 5	+26 ± 5  (addition)


Start: OCOCB(O)O
O.OB1COCO1	130 ± 2	+42 ± 2  (loss of water)
C=[O+][CH2-].OB(O)O	203 ± 2	+219 ± 2
C=O.OCB(O)O	213 ± 2	+68 ± 2  (loss of formaldehyde)
COCOB(O)O	255 ± 2	-111 ± 2
OCOB(O)CO	322 ± 2	+21 ± 2
O=COCB(O)O.[H][H]	377 ± 2	+47 ± 2  (loss of hydrogen)


Start: C=CC(=C)OC.COCOC(F)(F)F
C=CC(CCOC)(OC)OC(F)(F)F	176 ± 4	-62 ± 4
CO/C(C)=C/CC(OC)OC(F)(F)F	240 ± 10	-112 ± 4  (addition)


Start: CB1CC=CC1.NCC#CCS
CB1C=CC(/C(=C/CS)CN)C1	110 ± 4	-181 ± 4  (addition)
CB1CCC(C(=C=CS)CN)C1	136 ± 4	-111 ± 4  (addition)
CB1CCC(C(=C=CN)CS)C1	137 ± 4	-123 ± 4  (addition)
CB1CCC(SCC#CCN)C1	187 ± 4	-99 ± 4  (addition)
CB1CCC(NCC#CCS)C1	244 ± 4	-81 ± 4  (addition)
CB1CC[C@H]([C@@H](S)C#CCN)C1	314 ± 4	-106 ± 4  (addition)


Start: C=CCOC.Nc1ccccc1
COC[C@H]1C[C@@]2(N)C=C[C@@H]1C=C2	160 ± 4	+12 ± 4  ([4+2] cycloaddition)
COC[C@H](C)[C@H]1C=CC=CC1=N	183 ± 4	+1 ± 4  (addition)
COC[C@H](C)[C@@H]1C=CC=CC1=N	183 ± 4	+5 ± 4  (addition)
COCC(C)Nc1ccccc1	234 ± 4	-92 ± 4  (addition)


Start: COC[SiH3]
CO[SiH2]C	262 ± 1	-195 ± 1
C=[SiH2].CO	274 ± 1	+124 ± 1  (loss of methanol)
C1OC[SiH2]1.[H][H]	361 ± 1	+135 ± 1  (loss of hydrogen)
COC=[SiH2].[H][H]	362 ± 1	+214 ± 1  (loss of hydrogen)
C.O=C[SiH3]	363 ± 1	+21 ± 1  (loss of methane)